Computed activation energies (gas phase, no zero-point energy; relative to separate molecules; from a machine-learned potential)

**CC(C)=CSN.SN=C1CNC1**

| product | barrier (kcal/mol) | kind |
|---|---|---|
| CC(C)C(SN)C1(N=S)CNC1 | 29.8 ± 0.9 | addition |
| CC(C)(CSN)N(S)C1=CNC1 | 40.9 ± 0.8 | addition |
| CC(C)C(SN)N1CC(=NS)C1 | 53.3 ± 0.8 | addition |

**CPC1=C=CSSC1**

| product | barrier (kcal/mol) | kind |
|---|---|---|
| C=S.CPC#CC=S | 34.9 ± 0.6 | retro-[4+2] cycloaddition |
| C/P=C1\C=CSSC1 | 37.3 ± 0.8 | [1,3] hydrogen shift |
| C#C/C(CSS)=P\C | 40.0 ± 0.6 |  |
| C#C/C(=C\SS)PC | 58.5 ± 0.6 |  |
| CC1=CSSCC1=P | 60.6 ± 0.6 | [1,3] shift of a group |
| CP/C(C=S)=C\C=S | 65.5 ± 0.6 |  |

**FC1N=CCO1.O=C1NCOS1**

| product | barrier (kcal/mol) | kind |
|---|---|---|
| FC1N=CCO1.OC1=NCOS1 | 23.2 ± 0.9 | hydrogen shift, carried by another molecule |
| O[C@]1(N2C=CO[C@@H]2F)NCOS1 | 51.4 ± 0.8 | addition |
| FC1=N[C@H](O[C@@H]2NCOS2)CO1 | 61.2 ± 0.8 | addition |

**O=C=NSC(=C=O)N=O**

| product | barrier (kcal/mol) | kind |
|---|---|---|
| O=C=NSC1=NOC1=O | 6.8 ± 0.6 | ring closure (ring of 4) |
| O=C=NC(=O)C1=NOS1 | 18.1 ± 0.6 |  |
| N#COC(=O)C(=S)N=O | 34.0 ± 0.6 | [3,3] sigmatropic shift |
| O=C=NC(=O)C(=S)N=O | 41.3 ± 2.1 | [1,3] shift of a group |
| N#COC1(N=O)SC1=O | 50.5 ± 0.6 |  |
| O=C=C=NOC(=O)N=S | 52.1 ± 2.1 | [3,3] sigmatropic shift |
| O=C1ON=C2SN1C2=O | 58.1 ± 0.6 |  |

**CC[C@H](C)C#C[C@@](C)(N)N=O**

| product | barrier (kcal/mol) | kind |
|---|---|---|
| C=C(N)C#CC(C)CC.N=O | 45.0 ± 0.8 |  |
| CCC(C)c1onc(N)c1C | 46.1 ± 0.8 |  |
| CC[C@H](C)C#C[C@]1(N)CN1O | 69.2 ± 0.8 |  |
| CC[C@H](C)/C=C1/N[C@@]1(C)N=O | 92.8 ± 0.8 |  |
| CC[C@@H]1C/C1=C/[C@@](C)(N)N=O | 100.5 ± 0.8 |  |

**CC(=O)C(N)OCNN**

| product | barrier (kcal/mol) | kind |
|---|---|---|
| C[C@]1(O)[C@H](N)OCN1N | 32.6 ± 0.6 |  |
| C[C@]1(O)[C@@H](N)OCN1N | 55.1 ± 0.6 |  |
| C=NN.CC=O.NC=O | 71.5 ± 0.7 |  |
| C=C(O)C(N)OCNN | 72.4 ± 0.6 | [1,3] hydrogen shift |
| CC(=O)C(N)OC=N.N | 75.1 ± 2.1 | loss of ammonia |